[1,6] hydrogen shift, calculated (electronic energies, gas phase; closed-shell steps only; machine-learned potential)

reaction energy in kcal/mol
- C=CBC(OC)=C(N)N → C/C=[BH-]/C(=[O+]\C)C(=N)N: +24 ± 1
- C=C(CSCS)N=N → CC(CSC[S-])=[N+]=N: +34 ± 2
- C=C(C)C(C)=C=NC → C=N[C]C(C)=C(C)C: +23 ± 1
- N#CC#CC(=O)CBr → [NH+]#CC#C/C([O-])=C\Br: +62 ± 2
- O=C1C=NC(SC#CO)C1 → O=C1C=[NH+]C(SC#C[O-])C1: +12 ± 2
- C=C=N/C(C)=C(\O)[SiH3] → CC#[N+][C-](C)C(O)=[SiH2]: +38 ± 1